Calculated reactions, lowest barriers found (gas phase, electronic energies; reactants and products apart; ±0.03 eV)

reaction, barrier, reaction energy (eV)
ClCCBr.O=P(O)(O)O >> Cl.O=P(O)(O)OCCBr  1.85  0.21
ClCCBr.O=P(O)(O)O >> OP(O)(O)(O)C(Cl)CBr  2.20  0.94
ClCCBr.O=P(O)(O)O >> OP(O)(O)(O)C(Br)CCl  2.42  0.99